Computed activation energies (gas phase, no zero-point energy; closed-shell steps only; machine-learned potential, ±0.6 kcal/mol)

O=C1C[CH:1]([Cl:2])[CH2:3]C1=S>>O=C1C[CH:1]=[CH:3]C1=S.[ClH:2]
broken C1–Cl2, C3–H4; formed Cl2–H4
barrier 55.5 kcal/mol

O=C1C(=S)C[CH:2]([Cl:3])[CH2:1]1>>O=C1C(=S)C[CH:2]=[CH:1]1.[ClH:3]
broken C1–H4, C2–Cl3; formed Cl3–H4
barrier 56.2 kcal/mol

O=C1CC(Cl)[CH2:1]C1=[S:2]>>O=C1CC(Cl)[CH:1]=C1[SH:2]
broken C1–H3; formed S2–H3
barrier 61.5 kcal/mol

O=C1C[CH:1]([Cl:2])[CH2:3]C1=S>>O=C1C[CH2:1][CH:3]([Cl:2])C1=S
broken C1–Cl2, C3–H4; formed C1–H4, Cl2–C3
barrier 73.1 kcal/mol

S=C1CC(Cl)[CH2:2]C1=[O:1]>>S=C1CC(Cl)[CH:2]=C1[OH:1]
broken C2–H3; formed O1–H3
barrier 73.9 kcal/mol

O=C1C(=S)C[CH:2]([Cl:3])[CH2:1]1>>O=C1C(=S)C[CH2:2][CH:1]1[Cl:3]
broken C1–H4, C2–Cl3; formed C1–Cl3, C2–H4
barrier 74.6 kcal/mol